Calculated reactions, lowest barriers found (electronic energies, gas phase; relative to separate molecules; ±0.6 kcal/mol)

reactant: C=CC(=C)OC.NCCl
product: C=CC(Cl)(CCN)OC
reaction energy: -13 kcal/mol
barrier: 35 kcal/mol

reactant: C=CC(=C)OC.NCCl
product: C=CC(CNCCl)OC
reaction energy: -6 kcal/mol
barrier: 65 kcal/mol